Loss of acetylene: 6 computed examples (gas phase, electronic energies; products apart; closed-shell steps only; ±0.6 kcal/mol)

barrier, reaction energy in kcal/mol
C#CO/C(CCO)=C(\N)OC>>C#C.COC(=N)C(=O)CCO  53  -18
C=CS/C(Cl)=C\CF>>C#C.FCCC(=S)Cl  57  31
C=CN(C(=C)C)C(=O)O>>C#C.CC(C)=NC(=O)O  71  36
C=CN(C#N)C(=O)O>>C#C.N=C=NC(=O)O  72  43
C=CNC(=S)C(=O)O>>C#C.N=C(S)C(=O)O  75  49
C=COC(N)(Cl)CCC>>C#C.CCCC(N)(O)Cl  84  31